Easiest reactions found, calculated (gas phase, no zero-point energy; relative to separate molecules; machine-learned potential, ±0.9 kcal/mol)

reaction, barrier, reaction energy (kcal/mol)
CNC/C=C\Cl.O=c1sssc1=O >> CN/C=C/[C@H](Cl)[C@@]1(O)SSSC1=O  29  -23
CNC/C=C\Cl.O=c1sssc1=O >> CNC[C@H]1SSSC(=O)C(=O)[C@H]1Cl  41  -27
CNC/C=C\Cl.O=c1sssc1=O >> CNC[C@H]1OC2=C(O[C@H]1Cl)SSS2  45  -1
CNC/C=C\Cl.O=c1sssc1=O >> CNC/C(=C\Cl)C1(O)SSSC1=O  66  -22